Easiest reactions found, calculated (gas phase, electronic energies; products apart; closed-shell steps only; ±0.6 kcal/mol)

Start: CC/C(F)=N\C(C)CC
* C/C=N/C(F)CC.C=C, barrier 65.1 kcal/mol, energy change 29.2 kcal/mol  (loss of ethylene)
* C/C=N\C(F)CC.C=C, barrier 67.8 kcal/mol, energy change 34.4 kcal/mol  (loss of ethylene)
* C.C/C=C(F)/N=C/CC, barrier 79.0 kcal/mol, energy change 21.9 kcal/mol  (loss of methane)
* C/C=C(F)/N=C/C.CC, barrier 79.4 kcal/mol, energy change 24.1 kcal/mol  (loss of ethane)
* C.C/C=C(F)/N=C\CC, barrier 85.5 kcal/mol, energy change 26.7 kcal/mol  (loss of methane)